Isomers, calculated energies in kcal/mol (gas phase, no zero-point energy; best shapes found)

NCC1CCNC(=O)C1 < NCC1C=C(O)NCC1 < NCCC(C=C=O)CN < C=N/C(O)=C\C(C)CN < NCC1C=C([O-])[NH2+]CC1 < NCC1C=C([OH2+])[N-]CC1
0.0, 22.2 ± 0.6, 39.4 ± 0.6, 40.3 ± 0.6, 41.0 ± 0.6, 88.8 ± 0.6

---

C(#Cc1ccco1)COc1ccccc1 < C=C=C(c1ccco1)C1C=CC=CC1=O < C(#Cc1ccco1)[CH-]/[O+]=C1/C=CC=CC1
0.0, 7.0 ± 0.6, 56.2 ± 2.1

---

C[C@]12CC[C@H](C1)[C@@H](S)[C@@H](N)O2 < C/C=C(\S)C(N)OC1(C)CC1 < C=C[C@@H](S)[C@@H](N)OC1(C)CC1
0.0, 38.8 ± 0.8, 41.4 ± 0.8

---

CCC(=P)COC < CCC1(P)COC1 < CCC1=[PH2]COC1
0.0, 2.5 ± 0.5, 30.3 ± 0.5

---

NC(=O)CC#CCl < N=C(O)CC#CCl < N/C(O)=C\C#CCl < NC1C=C=C(Cl)O1
0.0, 11.7 ± 0.5, 16.6 ± 0.5, 47.3 ± 0.5

---

C=C(Br)/C=C/C < C=C(Br)/C=C\C < CC1C=C(Br)C1 < CC1C=C1CBr
0.0, 3.4 ± 0.4, 9.8 ± 0.4, 34.5 ± 0.4

---

C=C1CC(=O)CC/C1=N\C < C=NC(=C)C(=C)CC(=C)O < C=C1CC(=C)C(=C)N(C)O1 < C=C=CC(=C)C(=C)N(C)O
0.0, 28.8 ± 0.7, 54.2 ± 0.7, 79.2 ± 0.7

---

CCC/C(=N/N)C(N)S < CCC/C(=N/N)C([NH3+])[S-] < CCC[C@@H](N=N)[C@H]([NH3+])[S-]
0.0, 13.6 ± 0.6, 29.2 ± 0.6

---

NC1N=C(CO)C(=O)O1 < NC(=O)/C(CO)=N\C=O < NN(C=O)C1COC1=O < NN(C=O)C(=C=O)CO < NN(C=O)C1=C(O)OC1
0.0, 3.4 ± 0.6, 26.4 ± 0.6, 45.6 ± 0.6, 54.9 ± 0.6

---

NOC(S)C=O < NOC(O)C=S < NO[C@@H]1O[C@H]1S < NOC([O-])C=[SH+]
0.0, 1.2 ± 0.4, 15.9 ± 0.4, 56.4 ± 0.4